Computed reactions and their energies (gas phase, no zero-point energy; from a machine-learned potential, ±0.7 kcal/mol)

CC#C/C=C(\CCl)C(C)=O

| product | reaction energy (kcal/mol) |
|---|---|
| C=C(C=C=C(C)Cl)C(C)=O | +5.1 |
| CC=C=C/C(=C/Cl)C(C)=O | +7.0 |
| CC#CCC1(CCl)CC1=O | +29.4 |
| CC#C[C@@H]1[C@@H](Cl)[C@H]1C(C)=O | +12.4 |
| CC#C[C@@H]1CC(=O)[C@H]1CCl | +8.8 |